Isomers by computed energy, kcal/mol (electronic energies, gas phase; best shapes found; from a machine-learned potential, ±0.6 kcal/mol)

CC(C)SSC(N)S < CC(C)S(=S)C(N)S < CC(C)SSC([NH3+])[S-]
0.0, 13.6, 15.9